Calculated barriers (electronic energies, gas phase; relative to separate molecules; ±3 kJ/mol)

Start: C=N[C@H](/C=C\N)[C@](C)(N)CC
1. CC[C@@](C)(N)[C@H]1C=CNCN1; barrier 194 kJ/mol

* * *

Start: C1OC2NN=C12.CC([SiH3])C#N
1. CC(C#N)[SiH2]OCC1=NNC1; barrier 72 kJ/mol
2. C[C@H]([SiH3])C(=N)N1N=C2CO[C@@H]21; barrier 231 kJ/mol

* * *

Start: C#CC=C.c1c[nH]cn1
1. C1=CC[C@H]2N=CN[C@H]2C=1; barrier 152 kJ/mol
2. C1=CCN2C=CNC2C=1; barrier 154 kJ/mol
3. C#C[C@H](C)[C@H]1C=NC=N1; barrier 193 kJ/mol
4. C=C=C=CC1NC=CN1; barrier 211 kJ/mol
5. C=CC#CC1C=NCN1; barrier 220 kJ/mol
6. C=C=CCn1ccnc1; barrier 246 kJ/mol